[R]CN=C=S with borohydride (hydrogen transfer between molecules): computed barriers against R (gas phase, electronic energies; relative to the pair in contact; lowest routes found; ±0.02 eV)

R = 2-oxopropyl: CC(=O)CCN=C=S.[BH4-] → B.CC(=O)CC/N=C/[S-]

barrier, eV
FC(F)(F)CN=C=S.[BH4-] → B.FC(F)(F)C/N=C/[S-]: 0.33
S=C=NCCl.[BH4-] → B.[S-]/C=N/CCl: 0.34
COC(=O)CN=C=S.[BH4-] → B.COC(=O)C/N=C/[S-]: 0.43
FCCN=C=S.[BH4-] → B.FCC/N=C/[S-]: 0.44
CP(C)CN=C=S.[BH4-] → B.CP(C)C/N=C/[S-]: 0.50
S=C=NCC1CC1.[BH4-] → B.[S-]/C=N/CC1CC1: 0.57
CN=C=S.[BH4-] → B.C/N=C/[S-]: 0.58
OCN=C=S.[BH4-] → B.OC/N=C/[S-]: 0.60
CC(=O)CCN=C=S.[BH4-] → B.CC(=O)CC/N=C/[S-]: 0.61
CCCN=C=S.[BH4-] → B.CCC/N=C/[S-]: 0.61
NCCN=C=S.[BH4-] → B.NCC/N=C/[S-]: 0.69